Calculated relative energies of isomers, kJ/mol (gas phase, no zero-point energy; best shapes found; machine-learned potential)

isomer,energy
CNCC1(C)CCNC1,0
C=NCC(C)(C)CNC,41 ± 3
C=NCCC(C)CNC,54 ± 3
CNCC1(C)[CH-]C[NH2+]C1,309 ± 3

isomer,energy
CC/C(=N/CN)C(C)=S,0
CCC1=C(C)SCN1N,30 ± 3
CCC1=[N+]([NH-])CSC1C,81 ± 3
CC[C-]1C(C)SC=[N+]1N,170 ± 3

isomer,energy
C=C(C)CC=O,0
C=CCCC=O,11 ± 1
O=CCC1CC1,37 ± 1
C1C[C@@H]2C[C@@H]2O1,52 ± 1
C1O[C@H]2C[C@@H]1C2,69 ± 1
O/C=C/C1CC1,70 ± 1
O[C@@H]1C[C@H]2C[C@H]21,101 ± 1
C1CC1C1CO1,124 ± 1

isomer,energy
N=C1NCC(=O)C1=S,0
N#CC(=S)/C(O)=C\N,1 ± 2
N#CC1SNCC1=O,37 ± 2
N#CC(=S)C(=O)CN,47 ± 2
N=C=C1SNCC1=O,88 ± 2